Calculated relative energies of isomers, kcal/mol (gas phase, electronic energies; best shapes found)

CC(C)C1=CC(C)P1O < CC(C)/C=C/C(C)P=O < C/C=C/C(=P/O)C(C)C < C/C=C/C(PO)=C(C)C
0.0, 1.5 ± 0.6, 2.7 ± 0.6, 6.7 ± 0.7

---

O=C=C(O)C(C=S)SCS < O=C=C1O[C@@H](S)[C@H]1SCS < O=C=C([O-])C(C=[SH+])SCS
0.0, 14.7 ± 0.7, 33.5 ± 2.1